Computed reactions and their energies (gas phase, no zero-point energy; products apart)

Reactions of [N-]=[N+]=C[N+](=O)[O-]

| product | reaction energy (kcal/mol) |
|---|---|
| [O-]N1C=[N+]=NO1 | 5.8 ± 0.4 |
| [N-]=[N+]=C=[N+]([O-])O | 22.2 ± 0.4 |
| N#N.O=CN=O | -59.1 ± 2.0 |
| [N-]=[N+]=CON=O | 6.9 ± 0.4 |